Isomers, calculated energies in kcal/mol (gas phase, no zero-point energy; best shapes found; machine-learned potential, ±0.7 kcal/mol)

isomer,energy
NC=C=C(F)CC(=O)CC=O,0.0
N/C=C1\O[C@@H]([C@@H]2CO2)C=C1F,8.2
NC=C=C(F)CC(=O)C1CO1,24.3
NC=C=C(F)/C=C(\O)C1CO1,27.2
NC=C=C(F)/C=C(/O)C1CO1,28.2

---

isomer,energy
CCOCN(CS)[SiH](C)O,0.0
CCOCN(CS)[SiH2]CO,54.0
CCOCNCS[SiH2]CO,54.8
CCOC[NH+](C[S-])[SiH2]CO,73.7

---

isomer,energy
B/C=C(\O)CC(C)C,0.0
BCC(=O)CC(C)C,1.3
BC/C(O)=C/C(C)C,14.1

---

isomer,energy
NC(=O)C(Br)/C(N[O-])=[NH+]\O,0.0
NO/C(=[NH+]/[O-])C(Br)C(N)=O,6.9
NO[C@@]1([C@@H](Br)C(N)=O)NO1,8.9